Easiest reactions found, calculated (electronic energies, gas phase; products apart; from a machine-learned potential, ±3 kJ/mol)

# COC(Cl)C(=C=O)CSS
  COC(Cl)C1(C=O)CS1=S   activation energy 153 kJ/mol, reaction energy 54 kJ/mol
  CO[C@H](Cl)[C@@H]1CSSC1=O   activation energy 169 kJ/mol, reaction energy -99 kJ/mol
  CO[C@H](Cl)[C@H]1CSSC1=O   activation energy 171 kJ/mol, reaction energy -101 kJ/mol
  COC(Cl)C(=C=O)C[SH]=S   activation energy 186 kJ/mol, reaction energy 84 kJ/mol  ([1,2] hydrogen shift)
  COC(Cl)C1=C(O)SSC1   activation energy 219 kJ/mol, reaction energy -31 kJ/mol
  C=O.O=C/C(=C/Cl)CSS   activation energy 245 kJ/mol, reaction energy 48 kJ/mol  (loss of formaldehyde)
  C=O.O=C/C(=C\Cl)CSS   activation energy 248 kJ/mol, reaction energy 53 kJ/mol  (loss of formaldehyde)
  COC(Cl)C(=C=O)C=S.S   activation energy 302 kJ/mol, reaction energy 79 kJ/mol  (loss of hydrogen sulfide)

# C=C(C)CSCC(C)Cl
  C=C(C)C.CC(Cl)C=S   activation energy 192 kJ/mol, reaction energy 100 kJ/mol
  C=C(C)CSC(C)CCl   activation energy 200 kJ/mol, reaction energy 12 kJ/mol
  C=CCSCC(=C)C.Cl   activation energy 243 kJ/mol, reaction energy 94 kJ/mol  (loss of hydrogen chloride)
  C[C@H]1CC[C@@H](Cl)CSC1   activation energy 430 kJ/mol, reaction energy -46 kJ/mol

# CC(C)C(=C=N)C(N)=O
  CC(C)/C(C#N)=C(\N)O   activation energy 135 kJ/mol, reaction energy -30 kJ/mol  ([1,5] hydrogen shift)
  CC(C)/C(C#N)=C(/[NH3+])[O-]   activation energy 180 kJ/mol, reaction energy 42 kJ/mol  ([1,5] hydrogen shift)
  CC(C)C(=C=N)C(=N)O   activation energy 193 kJ/mol, reaction energy 52 kJ/mol  ([1,3] hydrogen shift)
  CC(C)C#CN.N=C=O   activation energy 239 kJ/mol, reaction energy 135 kJ/mol  (loss of isocyanic acid)
  CC(C)C(C#N)C(N)=O   activation energy 272 kJ/mol, reaction energy -96 kJ/mol
  CC(C)C=C=N.N=C=O   activation energy 275 kJ/mol, reaction energy 86 kJ/mol  (loss of isocyanic acid)